Computed activation energies (gas phase, no zero-point energy; relative to separate molecules; from a machine-learned potential, ±0.9 kcal/mol)

**C=C(CS)NN.NC1=CCC=N1**

| product | barrier (kcal/mol) |
|---|---|
| NN[C@]1(CS)C[C@@H]2C[C@H]1C(N)=N2 | 18.1 |
| C[C@](CS)(NN)[C@H]1CC=NC1=N | 31.6 |